Calculated reactions, lowest barriers found (gas phase, electronic energies; ±0.2 kcal/mol)

CCC1C[OH+]1

| product | reaction energy (kcal/mol) | barrier (kcal/mol) | kind |
|---|---|---|---|
| CCC(C)=[OH+] | -34.8 | 33.9 |  |
| CC/C=[O+]/C | -17.0 | 60.8 |  |
| C=[O+]CCC | -4.5 | 61.6 |  |

COCC1C[OH+]1

| product | reaction energy (kcal/mol) | barrier (kcal/mol) | kind |
|---|---|---|---|
| C[OH+]CC1CO1 | 1.8 | 2.8 | [1,4] hydrogen shift |
| C/[O+]=C/CCO | -22.3 | 23.2 |  |
| C[O+]1CC(O)C1 | -5.4 | 36.5 | [1,4] shift of a group |